Computed reactions and their energies (gas phase, electronic energies; relative to separate molecules; products apart, ions in contact; closed-shell steps only; machine-learned potential)

Start: CO/C(O)=C\C(C)Cl
1. C/C=C/C(O)(Cl)OC; ΔE -4 ± 2 kJ/mol
2. C/C=C\C(O)(Cl)OC; ΔE 6 ± 2 kJ/mol
3. CC(Cl)C=C=O.CO; ΔE 64 ± 2 kJ/mol
4. COC(=O)CC(C)Cl; ΔE -116 ± 2 kJ/mol

* * *

Start: C=NC(C)(C)/C(C)=C(/C)N
1. C#N.CC(C)=C(C)C(C)N; ΔE 27 ± 3 kJ/mol
2. C.C=N/C(C)=C(\C)C(C)=N; ΔE 49 ± 3 kJ/mol

* * *

Start: C/C=C(/CC)C(C)(C=O)NN
1. C=C/C(CC)=C(/C)C=O.NN; ΔE 53 ± 3 kJ/mol
2. C/C=C1\[C@H](C)OC[C@@]1(C)NN; ΔE -28 ± 3 kJ/mol

* * *

Start: CSSNC=S.O=C(F)/N=C/F
1. CSSN[C@H]1SOC(F)=N[C@@H]1F; ΔE 38 ± 4 kJ/mol
2. CSSNC(=S)C(F)/N=C(\O)F; ΔE -46 ± 4 kJ/mol
3. O/C(F)=N\C(F)CSSNC=S; ΔE -45 ± 4 kJ/mol
4. CSSNC(=S)C(F)NC(=O)F; ΔE -129 ± 4 kJ/mol

* * *

Start: C/N=C1\C[C@H]([C@@H](C)Br)N1
1. Br.C=CC1C/C(=N\C)N1; ΔE 102 ± 3 kJ/mol
2. CNC1=N[C@@H]([C@@H](C)Br)C1; ΔE 2 ± 3 kJ/mol

* * *

Start: C=C(O)/C=C(\Cl)CC
1. CC/C(Cl)=C/C(C)=O; ΔE -39 ± 2 kJ/mol
2. C/C(O)=C\C1(Cl)CC1; ΔE 39 ± 2 kJ/mol
3. C=C(O)C=C=CC.Cl; ΔE 119 ± 2 kJ/mol
4. C/C=C(Cl)/C=C(/C)O; ΔE -18 ± 2 kJ/mol
5. C#C/C=C(\Cl)CC.O; ΔE 123 ± 2 kJ/mol

* * *

Start: O=CC1COCOC1=O
1. OC1=CCOCO1.[C-]#[O+]; ΔE 68 ± 2 kJ/mol
2. C=C(C=O)C(=O)OCO; ΔE 2 ± 2 kJ/mol
3. O=CC1=C(O)OCOC1; ΔE 5 ± 2 kJ/mol
4. O=C1OCOC/C1=C\O; ΔE 9 ± 2 kJ/mol
5. O=COCC(C=O)C=O; ΔE 18 ± 2 kJ/mol
6. O=C=C(C=O)COCO; ΔE 82 ± 2 kJ/mol
7. CC(C=O)C(=O)OC=O; ΔE -34 ± 2 kJ/mol

* * *

Start: CC(=C=O)C(C)(O)COC[SiH3]
1. C[C@@]1(C=O)[SiH2]COC[C@]1(C)O; ΔE -108 ± 3 kJ/mol
2. CC#CO.CC(=O)COC[SiH3]; ΔE 180 ± 3 kJ/mol
3. C[C@H]1C(=O)O[C@@]1(C)COC[SiH3]; ΔE -78 ± 3 kJ/mol
4. C[SiH2]OCC(C)(O)C(C)=C=O; ΔE -197 ± 3 kJ/mol
5. C[C@H]1C(=O)O[C@]1(C)COC[SiH3]; ΔE -76 ± 3 kJ/mol
6. CC(=O)COC[SiH3].CC=C=O; ΔE 58 ± 3 kJ/mol
7. C=C(COC[SiH3])C(C)=C=O.O; ΔE 48 ± 3 kJ/mol
8. CC(=C=O)/C(C)=C\OC[SiH3].O; ΔE 46 ± 3 kJ/mol

* * *

Start: OC1=C=CCOC1O
1. O=C1C=CCOC1O; ΔE -208 ± 1 kJ/mol
2. C#C/C(O)=C/O.C=O; ΔE 37 ± 1 kJ/mol
3. C=CC#CO.O=CO; ΔE -24 ± 1 kJ/mol
4. O=CC(O)=C=CCO; ΔE -90 ± 1 kJ/mol
5. OC1=C2C[C@H]2O[C@@H]1O; ΔE 29 ± 1 kJ/mol

* * *

Start: C=C(CO)N=O.C=CC(O)=C=O
1. O=NC1(CO)CC=C(O)C(=O)C1; ΔE -273 ± 4 kJ/mol

* * *

Start: C=C(F)N=S.C=C1SSC23OP12=C3F
1. FC1=NSCC2(C1)SSC13OP21=C3F; ΔE -248 ± 9 kJ/mol
2. FC1=NSC2(CC1)SSC13OP21=C3F; ΔE -261 ± 9 kJ/mol

* * *

Start: CP1C2CN21.Fn1cccc1
1. CP1(F)=[N+]2CC21.c1cc[n-]c1; ΔE -56 ± 9 kJ/mol
2. CP1N2C[C@]21[C@@H]1C=CCN1F; ΔE -69 ± 3 kJ/mol
3. CP1[C@H]2[C@H]([C@H]3C=CCN3F)N21; ΔE -57 ± 3 kJ/mol